Lowest calculated barriers found (electronic energies, gas phase; products apart; ±0.7 kcal/mol)

CCO/C(F)=C(/C)C(N)O

| product | barrier (kcal/mol) | reaction energy (kcal/mol) | kind |
|---|---|---|---|
| C=C.C[C@@H](C(=O)F)[C@H](N)O | 36.9 | -4.9 | loss of ethylene |
| CCO/C(F)=C(/C)C=O.N | 42.3 | 5.7 | loss of ammonia |
| CCO/C(F)=C(/C)C=N.O | 48.6 | 8.9 | loss of water |
| C/C=C(\F)OCC.NC=O | 68.6 | -0.1 |  |